Retro-[2+2] cycloaddition, calculated reaction energy and barrier (electronic energies, gas phase; products apart; closed-shell steps only; machine-learned potential)

(reaction energy, barrier; kcal/mol)
SCOC1CCO1 | C=C.O=COCS | -6 ± 1 | 55 ± 1
CN[C@@H]1[C@@H](C)O[C@@]1(N)OS | C/C=C/NC.NC(=O)OS | -9 ± 1 | 56 ± 1
SCOC1CCO1 | C=COCS.C=O | 17 ± 1 | 56 ± 1
COC(OC)C1(C)CCO1 | C=C.COC(OC)C(C)=O | 8 ± 1 | 64 ± 1
CCC(=C=C1CCS1)SC | C=C.CCC(=C=C=S)SC | 20 ± 1 | 64 ± 2
C=C[C@@]1(C)OC[C@H]1[C@H](C)F | C=CC(C)=O.C=CC(C)F | 4 ± 1 | 67 ± 1